Easiest reactions found, calculated (gas phase, no zero-point energy; relative to separate molecules; closed-shell steps only; ±0.8 kcal/mol)

From C=CCCOC.NN

| product | barrier (kcal/mol) | reaction energy (kcal/mol) |
|---|---|---|
| COCCC(C)NN | 47.8 | -21.5 |
| COCCCCNN | 54.3 | -19.8 |

* * *

From Br.COCc1ccc(N)cc1

| product | barrier (kcal/mol) | reaction energy (kcal/mol) |
|---|---|---|
| COCC1=CC=C(N)CC1Br | 28.9 | 6.9 |
| COCC1=CC(Br)C(N)=CC1 | 35.9 | 10.1 |
| COCC1=CC=C(N)C(Br)C1 | 37.4 | 8.6 |

* * *

From C=C(O)C(=O)Br.Cl[C@]12C[C@]1(Cl)C2

| product | barrier (kcal/mol) | reaction energy (kcal/mol) |
|---|---|---|
| O/C(Br)=C(/O)CC1[C@@]2(Cl)C[C@]12Cl | 61.3 | -1.1 |